Calculated relative energies of isomers, kJ/mol (gas phase, no zero-point energy; best shapes found)

| isomer | energy |
|---|---|
| O=C1CNCC1(F)F | 0 |
| C=NCC(F)(F)C=O | 63 ± 2 |
| F[C@@]12CNC[C@]1(F)O2 | 84 ± 2 |
| OC12CN1CC2(F)F | 131 ± 2 |

---

| isomer | energy |
|---|---|
| C[C@@]1(O)NC[C@H](N)O1 | 0 |
| CC(=O)NCCNO | 126 ± 2 |
| CC(=O)ONCCN | 141 ± 2 |
| CC1(O)NCCNO1 | 161 ± 2 |
| C/C(O)=N/CCNO | 183 ± 2 |
| C/C(O)=N\CC[NH2+][O-] | 247 ± 2 |
| C/C(O)=[NH+]\CCN[O-] | 418 ± 9 |